Calculated reactions and barriers (gas phase, no zero-point energy; products apart, ions in contact; closed-shell steps only; machine-learned potential)

C/[O+]=[CH:2]/O[CH2:1][Br:3]>>CO[CH:2]([O+]=[CH2:1])[Br:3]
broken C1–Br3; formed C2–Br3
activation energy 42.4 ± 0.5 kcal/mol; ΔE 25.6 ± 0.4 kcal/mol

C/[O+]=[CH:3]/[O:2][CH2:1][Br:4]>>C/[O+]=[CH:3]/[Br:4].[CH2:1]=[O:2]
broken C1–Br4, O2–C3; formed C3–Br4
activation energy 43.6 ± 0.5 kcal/mol; ΔE 21.6 ± 0.4 kcal/mol

C/[O+]=[CH:2]/O[CH2:1]Br>>CO[CH2:2]/[O+]=[CH:1]/Br
broken C1–H3; formed C2–H3
activation energy 60.7 ± 0.4 kcal/mol; ΔE 15.4 ± 0.4 kcal/mol

Br[CH2:1][O:2]/[CH:3]=[O+:4]/[CH3:5]>>Br[CH2+:1].[CH4:5].[O:2]=[C:3]=[O:4]
broken C1–O2, C3–H6, O4–C5; formed C5–H6
activation energy 73.9 ± 0.4 kcal/mol; ΔE 18.9 ± 0.4 kcal/mol

C/[O+]=[CH:2]/[O:1]CBr>>CO[C:2][OH+:1]CBr
broken C2–H3; formed O1–H3
activation energy 90.4 ± 0.4 kcal/mol; ΔE 56.8 ± 0.4 kcal/mol

* * *

CSC[CH:2](C(N)=[CH2:1])[CH2:3][OH:4]>>CSC/[CH:2]=C(\N)[CH3:1].[CH2:3]=[O:4]
broken C2–C3, O4–H5; formed C1–H5
activation energy 35.6 ± 0.6 kcal/mol; ΔE 15.5 ± 0.6 kcal/mol

CSCC(CO)C(=[CH2:1])[NH2:2]>>CSCC(CO)C([CH3:1])=[NH:2]
broken N2–H3; formed C1–H3
activation energy 62.4 ± 0.6 kcal/mol; ΔE -6.4 ± 0.6 kcal/mol

C=C(N)[CH:1](CSC)[CH2:2][OH:3]>>C=C(N)[C:1](CSC)=[CH2:2].[OH2:3]
broken C1–H4, C2–O3; formed O3–H4
activation energy 71.8 ± 0.6 kcal/mol; ΔE 8.4 ± 0.6 kcal/mol

CSCC(CO)C(=[CH2:1])[NH2:2]>>CSCC(CO)C(=[CH-:1])[NH3+:2]
broken C1–H3; formed N2–H3
activation energy 72.2 ± 0.6 kcal/mol; ΔE 64.7 ± 0.6 kcal/mol

CSCC(C[OH:3])[C:2](N)=[CH2:1]>>CSC[C@H]1C[O:3][CH2:1][C@H:2]1N
broken O3–H4; formed C1–O3, C2–H4
activation energy 87.3 ± 0.6 kcal/mol; ΔE -2.3 ± 0.6 kcal/mol

C=C(N)[CH:1](CSC)[CH2:2][OH:3]>>C=C(N)[CH2:1]CSC.[CH2:2]=[O:3]
broken C1–C2, O3–H4; formed C1–H4
activation energy 94.1 ± 0.6 kcal/mol; ΔE 19.2 ± 0.6 kcal/mol

* * *

F[C@@H:1]1CC[C@H:2]1O[SH:3]>>F[CH2:1]CC/[CH:2]=[O+]/[S-:3]
broken C1–C2, S3–H4; formed C1–H4
activation energy 57.6 ± 0.5 kcal/mol; ΔE 18.5 ± 0.5 kcal/mol

F[C@H:1]1[CH2:2]C[C@@H:3]1OS>>F/[CH:1]=[CH:2]/C[CH2:3]OS
broken C1–C3, C2–H4; formed C3–H4
activation energy 81.7 ± 0.5 kcal/mol; ΔE 2.2 ± 0.5 kcal/mol

* * *

FC1=[C:2]=C([NH2:1])CCO1>>FC1=[CH:2]C(=[NH:1])CCO1
broken N1–H3; formed C2–H3
activation energy 29.0 ± 0.6 kcal/mol; ΔE -37.8 ± 0.6 kcal/mol

N[C:1]1=C=[C:2](F)[O:3][CH2:4]C1>>N[CH:1](C#[C:2]F)C[CH:4]=[O:3]
broken C2–O3, C4–H5; formed C1–H5
activation energy 62.9 ± 0.6 kcal/mol; ΔE 14.0 ± 0.6 kcal/mol

NC1=C=[C:1](F)[O:2]C[CH2:3]1>>N/C(C#[C:1]F)=[CH:3]/C[OH:2]
broken C1–O2, C3–H4; formed O2–H4
activation energy 67.1 ± 0.6 kcal/mol; ΔE 18.3 ± 0.6 kcal/mol

F[C:2]1=C=C([NH2:1])CC[O:3]1>>F[C:2]#CC(CC[OH:3])=[NH:1]
broken N1–H4, C2–O3; formed O3–H4
activation energy 70.8 ± 0.6 kcal/mol; ΔE 13.2 ± 0.6 kcal/mol

* * *

CCC[N:1]1[CH2:2]CCC[NH:3]1>>CCC/[N:1]=[N:3]/CCC[CH3:2]
broken N1–C2, N3–H4; formed C2–H4
activation energy 69.7 ± 2.1 kcal/mol; ΔE 4.8 ± 0.6 kcal/mol

CCCN1[CH2:1]CCC[NH:2]1>>CCCN1[CH-:1]CCC[NH2+:2]1
broken C1–H3; formed N2–H3
activation energy 73.5 ± 0.6 kcal/mol; ΔE 72.1 ± 0.6 kcal/mol

CCC[N:1]1C[CH2:2]CCN1>>CCC[NH+:1]1C[CH-:2]CCN1
broken C2–H3; formed N1–H3
activation energy 74.6 ± 0.6 kcal/mol; ΔE 69.9 ± 0.6 kcal/mol

CCCN1CC[CH2:1][CH2:2][NH:3]1>>CCCN(CC[CH3:1])[N:3]=[CH2:2]
broken C1–C2, N3–H4; formed C1–H4
activation energy 116.1 ± 0.6 kcal/mol; ΔE 12.2 ± 0.6 kcal/mol

* * *

BC[C:1](C)(C(C)=[O:4])[S:2][CH3:3]>>BC/[C:1](C)=C(\C)[OH:4].[S:2]=[CH2:3]
broken C1–S2, C3–H5; formed O4–H5
activation energy 46.3 ± 0.6 kcal/mol; ΔE 39.9 ± 0.6 kcal/mol

* * *

CC(N)[C:1](C)([OH:2])[OH:3]>>CC(N)[C:1](C)=[O:3].[OH2:2]
broken C1–O2, O3–H4; formed O2–H4
activation energy 47.8 ± 0.5 kcal/mol; ΔE 12.0 ± 0.5 kcal/mol

CC(N)[C:1](O)([CH3:2])[OH:3]>>CC(N)[C:1](O)=[CH2:2].[OH2:3]
broken C1–O3, C2–H4; formed O3–H4
activation energy 72.7 ± 0.5 kcal/mol; ΔE 21.1 ± 0.5 kcal/mol

CC(O)(O)[CH:2]([CH3:1])[NH2:3]>>CC(O)(O)[CH:2]=[CH2:1].[NH3:3]
broken C1–H4, C2–N3; formed N3–H4
activation energy 77.0 ± 0.5 kcal/mol; ΔE 22.1 ± 0.5 kcal/mol

CC(N)[C:1](O)([CH3:2])[OH:3]>>CC(N)[C:1](O)=[O:3].[CH4:2]
broken C1–C2, O3–H4; formed C2–H4
activation energy 82.9 ± 0.5 kcal/mol; ΔE 0.7 ± 0.5 kcal/mol

C[CH:1](N)[C:2](C)(O)[OH:3]>>C[C:2](O)=[O:3].C[CH2:1]N
broken C1–C2, O3–H4; formed C1–H4
activation energy 86.5 ± 0.5 kcal/mol; ΔE 4.7 ± 0.5 kcal/mol

C[CH:1]([NH2:2])[C:3](C)(O)[OH:4]>>C[C:3]O.C[CH:1]=[NH:2].[OH2:4]
broken C1–C3, N2–H5, C3–O4; formed O4–H5
activation energy 94.4 ± 0.5 kcal/mol; ΔE 87.0 ± 0.5 kcal/mol

* * *

CC(=C=N)/C(C=[S:2])=C/[CH3:1]>>CC(=C=N)/C(C=[CH2:1])=C/[SH:2]
broken C1–H3; formed S2–H3
activation energy 28.2 ± 0.7 kcal/mol; ΔE 2.8 ± 0.6 kcal/mol

C/C=C(\C=S)[C:1](C)=C=[NH:2]>>C/C=C(\C=S)[CH:1](C)C#[N:2]
broken N2–H3; formed C1–H3
activation energy 65.8 ± 0.6 kcal/mol; ΔE -25.4 ± 0.6 kcal/mol